Computed reactions and barriers (electronic energies, gas phase; reactants and products apart; closed-shell steps only)

C1N2CC12[C:6]#[CH:5].O=[C:1]=[C:2]1N[PH:4][CH2:3]1 → O=[C:1]([C:2]12N[PH:4]1=[CH:3]2)[C:6](C12CN1C2)=[CH2:5] (two become one): broken C3–H7; formed C1–C6, C2–P4, H7–C5; ΔE = -57.9 ± 0.8 kcal/mol, barrier 27.9 ± 0.9 kcal/mol

CCS[CH:1](C)[CH2:2][PH:3]C → CCS[C:1](C)=[CH2:2].C[PH2:3] (fragmentation): broken C1–H4, C2–P3; formed P3–H4; ΔE = +23.3 ± 0.6 kcal/mol, barrier 70.4 ± 0.6 kcal/mol

CC[S:1][CH:2](CPC)[CH3:3] → CC[SH:1].CPC[CH:2]=[CH2:3] (fragmentation): broken S1–C2, C3–H4; formed S1–H4; ΔE = +22.6 ± 0.6 kcal/mol, barrier 73.6 ± 2.1 kcal/mol